Easiest reactions found, calculated (gas phase, no zero-point energy; machine-learned potential)

reaction, barrier, reaction energy (kcal/mol)
FC(=C=S)C1NO1>>[O-]N/C=C(/F)C#[S+],35.4 ± 2.1,-8.3 ± 0.5
FC(=C=S)C1NO1>>F[C@]12N[C@H]1OC2=S,36.6 ± 2.1,-33.3 ± 0.5
FC(=C=S)C1NO1>>Fc1c[nH]oc1=S,38.2 ± 0.6,-43.4 ± 0.5
FC(=C=S)C1NO1>>NC(=O)C(F)=C=S,40.0 ± 2.3,-73.1 ± 0.5
FC(=C=S)C1NO1>>Fc1co[nH]c1=S,42.5 ± 0.5,-43.6 ± 0.5
FC(=C=S)C1NO1>>F[C@]12O[C@H]1NC2=S,44.3 ± 2.1,-35.3 ± 0.5
FC(=C=S)C1NO1>>O=CNSC#CF,44.7 ± 0.5,-31.2 ± 0.5
FC(=C=S)C1NO1>>F[C@]12[C]SO[C@H]1N2,45.8 ± 2.2,-14.8 ± 0.5